Loss of ethane, calculated (gas phase, electronic energies; products apart, ions in contact; closed-shell steps only)

(reaction energy; kJ/mol)
- CCC(O)(O)NO → CC.O=C(O)NO: -9 ± 2
- CC[C@@H](O)[C@](C)(CC)[C@@H](C)O → CC.CC[C@@](C)(C=O)[C@@H](C)O: +50 ± 2
- CCC(C)(O)CC(C)(C)C → CC.CC(=O)CC(C)(C)C: +22 ± 2
- CC(C)(C)[NH2+]COc1ccccc1 → CC.CC(=[NH2+])COc1ccccc1: +45 ± 4
- C=C[C@@](C)(CC)N[C@H](C)CC → C=CC(C)(CC)/N=C/C.CC: +55 ± 3
- CCC/C(C)=C(\S)Cl → C=C(C)C(=S)Cl.CC: +68 ± 2
- CCC(O)C(C)=N → CC.CC(=N)C=O: +72 ± 2
- CCC(O)NPC → CC.CP/N=C/O: +47 ± 2
- CCC(N)NC=N → CC.N=C/N=C\N: +51 ± 2
- CCC(C)(O)CC(C)(C)C → C=C(O)CC(C)(C)C.CC: +68 ± 2
- CCC1(NC)OCC(=O)O1 → C/N=C1\OCC(=O)O1.CC: +74 ± 3
- CC[C@@](N)(S)C[C@@H]1CN1 → CC.NC(=S)CC1CN1: +5 ± 3